Calculated reactions and barriers (gas phase, electronic energies; relative to separate molecules; products apart, ions in contact; closed-shell steps only)

COC(/C=[CH:1]/c1ccccc1)=[O:2].[SiH4:3] → CO/C(=C/[CH2:1]c1ccccc1)[O:2][SiH3:3] (addition): broken Si3–H4; formed C1–H4, O2–Si3; barrier 34.7 ± 0.9 kcal/mol   ΔE -22.2 ± 0.9 kcal/mol

COC(=O)/[CH:1]=C/c1cccc[cH:2]1.[SiH4:3] → COC(=O)[CH:1](/C=C1/C=CC=C[CH2:2]1)[SiH3:3] (addition): broken Si3–H4; formed C1–Si3, C2–H4; barrier 43.1 ± 0.9 kcal/mol   ΔE 2.4 ± 0.9 kcal/mol

COC(=O)/[CH:1]=C/c1cccc[cH:2]1.[SiH4:3] → COC(=O)[CH2:1]/C=C1/C=CC=C[CH:2]1[SiH3:3] (addition): broken Si3–H4; formed C1–H4, C2–Si3; barrier 43.1 ± 0.9 kcal/mol   ΔE 2.5 ± 0.9 kcal/mol

COC(=O)/[CH:1]=C/c1cccc[cH:2]1.[SiH4:3] → COC(=O)[CH:1](/C=C1\C=CC=C[CH2:2]1)[SiH3:3] (addition): broken Si3–H4; formed C1–Si3, C2–H4; barrier 66.4 ± 0.9 kcal/mol   ΔE 3.8 ± 0.9 kcal/mol

C1NO[CH:2]([Br:1])[CH2:3]1 → C1NO[CH:2]=[CH:3]1.[BrH:1] (loss of hydrogen bromide): broken Br1–C2, C3–H4; formed Br1–H4; barrier 42.5 ± 0.4 kcal/mol   ΔE 23.3 ± 0.4 kcal/mol

C1[CH:2]([Br:1])[O:5][NH:4][CH2:3]1 → C([CH:2]=[O:5])[CH:3]=[NH2+:4].[Br-:1] (loss of bromide): broken Br1–C2, C3–H6, N4–O5; formed N4–H6; barrier 63.2 ± 0.4 kcal/mol   ΔE -21.7 ± 0.5 kcal/mol

C=CC/[N:1]=C(\C)[SH:2] → C=CC[NH:1]C(C)=[S:2] ([1,3] hydrogen shift): broken S2–H3; formed N1–H3; barrier 26.2 ± 0.5 kcal/mol   ΔE -12.6 ± 0.5 kcal/mol

S/C(=[N:3]/C[CH:2]=[CH2:1])[CH3:4] → SC([N:3]1C[CH:2]1[CH3:1])=[CH2:4] (rearrangement): broken C4–H5; formed C1–H5, C2–N3; barrier 48.0 ± 0.5 kcal/mol   ΔE 15.5 ± 0.5 kcal/mol

C/[C:4](S)=N\[CH2:3][CH:2]=[CH2:1] → C[CH:4](S)N=[CH2:3].[CH:1]#[CH:2] (loss of acetylene): broken C1–H5, C2–C3; formed C4–H5; barrier 76.9 ± 0.5 kcal/mol   ΔE 44.5 ± 0.5 kcal/mol